Computed reactions, easiest found (gas phase, electronic energies; relative to separate molecules; products apart, ions in contact; closed-shell steps only)

Start: [BH3-]O/C(C)=[NH+]\c1ccc(F)cc1
1. [BH3-]/[O+]=C(C)/N=C1\C=CC(F)=CC1; barrier 347 ± 4 kJ/mol; reaction energy 146 ± 4 kJ/mol  ([1,3] hydrogen shift)
2. [BH3-][O+]1C(C)=N[C@H]2C=CC(F)=C[C@H]21; barrier 348 ± 4 kJ/mol; reaction energy 164 ± 4 kJ/mol
3. B.C.O=C=Nc1ccc(F)cc1; barrier 389 ± 4 kJ/mol; reaction energy 159 ± 4 kJ/mol
Start: C=C1CCC(=O)C1(S)NC
1. C=C1CCC(=O)C1([S-])[NH2+]C; barrier 125 ± 3 kJ/mol; reaction energy 55 ± 3 kJ/mol  ([1,3] hydrogen shift)
2. C=C1CC[C@]2(O)S[C@]12NC; barrier 163 ± 3 kJ/mol; reaction energy 20 ± 3 kJ/mol
3. CN[C@]12S[C@@]1(C)CCC2=O; barrier 200 ± 3 kJ/mol; reaction energy -46 ± 3 kJ/mol
4. C=C1CC=C(O)C1(S)NC; barrier 323 ± 3 kJ/mol; reaction energy 48 ± 3 kJ/mol  ([1,3] hydrogen shift)
5. CN[C@]1(S)C(=O)[C@@H]2C[C@@]21C; barrier 347 ± 9 kJ/mol; reaction energy 93 ± 3 kJ/mol
Start: C=C(F)C(C)(C=O)CC(=O)F
1. C=C(F)[C@]1(C)C=C(F)O[C@H]1O; barrier 219 ± 3 kJ/mol; reaction energy 78 ± 3 kJ/mol
2. C=C(F)OC/C(F)=C(/C)C=O; barrier 237 ± 3 kJ/mol; reaction energy 133 ± 3 kJ/mol  ([3,3] sigmatropic shift)
3. C=C(F)C(C)(C=O)C=C=O.F; barrier 264 ± 3 kJ/mol; reaction energy 131 ± 3 kJ/mol  (loss of hydrogen fluoride)
4. C/C(=C\C(=O)F)C(C)(F)C=O; barrier 305 ± 3 kJ/mol; reaction energy -14 ± 3 kJ/mol
5. C[C@]1(C=O)C=C(F)O[C@]1(C)F; barrier 306 ± 3 kJ/mol; reaction energy 26 ± 3 kJ/mol
6. C[C@]1(C=O)C=C(F)O[C@@]1(C)F; barrier 307 ± 3 kJ/mol; reaction energy 26 ± 3 kJ/mol
7. C#CC(C)(C=O)CC(=O)F.F; barrier 328 ± 3 kJ/mol; reaction energy 114 ± 3 kJ/mol  (loss of hydrogen fluoride)
8. C=C(F)C(C)(C=O)/C=C(\O)F; barrier 350 ± 3 kJ/mol; reaction energy 91 ± 3 kJ/mol  ([1,3] hydrogen shift)
9. C=C(F)C(C)(C=O)CF.[C-]#[O+]; barrier 407 ± 3 kJ/mol; reaction energy 90 ± 3 kJ/mol  (loss of carbon monoxide)
Start: CCC(N)(Br)CC=N
1. CCC(=[NH2+])CC=N.[Br-]; barrier 81 ± 2 kJ/mol; reaction energy 46 ± 3 kJ/mol  (dissociation)
2. C=CN.CCC(=N)Br; barrier 195 ± 2 kJ/mol; reaction energy 92 ± 2 kJ/mol
3. CCC(N)(Br)/C=C/N; barrier 293 ± 2 kJ/mol; reaction energy 6 ± 2 kJ/mol  ([1,3] hydrogen shift)
4. CC.N=CCC(=N)Br; barrier 453 ± 3 kJ/mol; reaction energy 91 ± 2 kJ/mol  (loss of ethane)
5. C#N.CCC(C)(N)Br; barrier 457 ± 9 kJ/mol; reaction energy 32 ± 2 kJ/mol  (loss of hydrogen cyanide)
Start: C#CCCN=C=S.[CH2-][S+](C)C
1. C[S+](C)C/C=[C-]\CCN=C=S; barrier 70 ± 3 kJ/mol; reaction energy -31 ± 3 kJ/mol  (addition)
2. [CH-]=C(CCN=C=S)C[S+](C)C; barrier 111 ± 3 kJ/mol; reaction energy -6 ± 3 kJ/mol  (addition)
Start: NOCC(F)(F)CP
1. CC(F)(F)CONP; barrier 283 ± 2 kJ/mol; reaction energy -7 ± 2 kJ/mol
2. F.NO/C=C(/F)CP; barrier 290 ± 2 kJ/mol; reaction energy 99 ± 2 kJ/mol  (loss of hydrogen fluoride)
3. C=O.NC(F)(F)CP; barrier 327 ± 9 kJ/mol; reaction energy -110 ± 2 kJ/mol  (loss of formaldehyde)
Start: C=C1C(=O)[C@H]1[C@](C)(Br)OC
1. C=C(/C=C(\C)OC)C(=O)Br; barrier 90 ± 3 kJ/mol; reaction energy -171 ± 3 kJ/mol
2. Br.C=C1C(=O)/C1=C(\C)OC; barrier 143 ± 3 kJ/mol; reaction energy 87 ± 3 kJ/mol  (loss of hydrogen bromide)
3. C#CC(=O)CC(C)(Br)OC; barrier 272 ± 9 kJ/mol; reaction energy -64 ± 3 kJ/mol
4. C=C(Br)OC.C=C1C=C1O; barrier 309 ± 3 kJ/mol; reaction energy 178 ± 3 kJ/mol
5. C=C1[C@@H]2[C@](C)(Br)OC[C@]12O; barrier 311 ± 3 kJ/mol; reaction energy -76 ± 3 kJ/mol
Start: O=C(Cl)[C@H]1O[C@]12CN2
1. O/C(Cl)=C\OC1=NC1; barrier 160 ± 2 kJ/mol; reaction energy 45 ± 2 kJ/mol
2. C=N.O=C=CC(=O)Cl; barrier 182 ± 9 kJ/mol; reaction energy -101 ± 2 kJ/mol
3. Cl.O=C=C1OC12CN2; barrier 235 ± 2 kJ/mol; reaction energy 207 ± 3 kJ/mol  (loss of hydrogen chloride)
4. O=C(Cl)C(O)C1=CN1; barrier 276 ± 2 kJ/mol; reaction energy 90 ± 2 kJ/mol